Lowest calculated barriers found (electronic energies, gas phase; reactants and products apart; closed-shell steps only; machine-learned potential)

reaction, barrier, reaction energy (kcal/mol)
CC#C/C(C)=N\O>>CC=C=C(C)N=O  36.1 ± 0.5  +15.8 ± 0.5
CC#C/C(C)=N\O>>CC1=NC/1=C(/C)O  55.6 ± 0.5  -6.4 ± 0.5
CC#C/C(C)=N\O>>CC#C/C(C)=[NH+]\[O-]  56.5 ± 0.5  +10.9 ± 0.5
CC#C/C(C)=N\O>>C=C(C#CC)NO  68.8 ± 0.5  +16.4 ± 0.5
CC#C/C(C)=N\O>>C=C=C=C(C)NO  87.9 ± 0.5  +24.1 ± 0.5
CC#C/C(C)=N\O>>C.C=C=C=C=NO  115.6 ± 0.5  +48.0 ± 0.5
CC#CC(N)F.CC1=CON1>>CC(=C=C(N)F)C1(C)CON1  37.2 ± 0.8  -22.7 ± 0.8
C#C/C(C)=C(/C)Cl>>C#CC(C)=C=C.Cl  74.2 ± 0.5  +32.4 ± 0.5
C#C/C(C)=C(/C)Cl>>C=C=C(C)C(=C)Cl  78.1 ± 0.5  +0.2 ± 0.5
C#C/C(C)=C(/C)Cl>>CC=C=C=C(C)Cl  94.5 ± 2.1  +8.0 ± 0.5
C#C/C(C)=C(/C)Cl>>C#CC(Cl)=C(C)C  97.9 ± 0.5  +0.7 ± 0.5
C=CC/C(=N\O)c1ccc(C(F)(F)F)cc1>>CC1CC(c2ccc(C(F)(F)F)cc2)=NO1  50.9 ± 1.1  -17.0 ± 1.1
CCCC(C)(C)C(=O)OC>>CCCC(C)(C)C1(O)CO1  91.2 ± 0.4  +30.1 ± 0.4
CCCC(C)(C)C(=O)OC>>CCCC(C)(C)OC.[C-]#[O+]  102.7 ± 0.4  +24.7 ± 0.4
CCCC(C)(C)C(=O)OC>>C=O.CCCC(C)(C)[C]O  106.7 ± 0.4  +87.4 ± 0.4
O/N=C(\CCl)Cc1ccco1>>C=C(Cc1ccco1)N=O.Cl  45.8 ± 0.8  +29.6 ± 0.8
O/N=C(\CCl)Cc1ccco1>>[O-]/[NH+]=C(\CCl)Cc1ccco1  56.8 ± 0.8  +10.1 ± 0.8
O/N=C(\CCl)Cc1ccco1>>O/N=C(\CCl)[C@H]1[C@@H]2C=CO[C@@H]21  71.3 ± 0.8  +26.6 ± 0.8
O/N=C(\CCl)Cc1ccco1>>O/N=C1/C[C@]2(C=CCO2)[C@@H]1Cl  75.8 ± 0.8  +24.5 ± 0.8
O/N=C(\CCl)Cc1ccco1>>O=CC=C=CC/C(CCl)=N/O  90.2 ± 0.8  +29.6 ± 0.8
COC/C=N/O>>C=CNO.C=O  58.6 ± 0.5  +20.9 ± 0.4
COC/C=N/O>>COCC#N.O  60.8 ± 0.4  -29.8 ± 0.4
COC/C=N/O>>CO/C=C/NO  66.3 ± 0.5  +11.2 ± 0.4
COC/C=N/O>>COCCN=O  75.6 ± 0.4  +14.8 ± 0.4
COC/C=N/O>>C=CN=O.CO  81.0 ± 0.5  +28.8 ± 0.4
NCC#CNN.S=C1OSS1>>NCC(=C=NN)SC1OSS1  29.6 ± 0.8  -16.4 ± 0.8
C/C(=N/O)c1ccc(Cl)cc1>>C/C(N=O)=C1\C=CC(Cl)=CC1  50.1 ± 0.8  +41.1 ± 2.1
ClC1CC=CO1.OC1=C(O)ON1>>O=C1NO[C@]1(O)[C@@H]1CO[C@@H](Cl)C1  22.2 ± 0.9  -58.0 ± 0.8
CO/C=C1/CCO1>>COC1CCC1=O  47.2 ± 2.0  -21.3 ± 0.3
CO/C=C1/CCO1>>CO[C]C1CCO1  57.9 ± 0.3  +40.1 ± 0.3
CO/C=C1/CCO1>>C=[O+][CH-]C1CCO1  61.3 ± 0.3  +46.0 ± 0.3
CO/C=C1/CCO1>>C=C=COC.C=O  79.2 ± 0.6  +22.9 ± 0.3
CO/C=C1/CCO1>>COC=C=CCO  94.2 ± 0.3  +2.9 ± 0.3
CN(C)/C(COc1ccccc1)=N/O>>C=C(N=O)N(C)C.Oc1ccccc1  54.3 ± 1.0  +30.4 ± 1.0